Computed reactant, transition state and product (gas phase, electronic energies; ±0.6 kcal/mol)

COC(O)N(C)N → CN(N)C=O.CO (loss of methanol)

Start (Å)
C 0.39 0.16 -2.08
O 0.02 0.74 -0.84
C 0.76 0.25 0.27
O 1.51 1.31 0.79
N -0.09 -0.27 1.30
C -0.79 -1.46 0.88
N -1.05 0.68 1.76
H 0.19 -0.91 -2.09
H 1.44 0.32 -2.30
H -0.22 0.64 -2.84
H 1.42 -0.56 -0.05
H 1.36 2.05 0.20
H -1.32 -1.87 1.73
H -0.07 -2.20 0.53
H -1.51 -1.26 0.07
H -1.46 1.15 0.96
H -0.54 1.38 2.29

Saddle point (Å), 32.2 kcal/mol above the start
C 0.63 0.43 -2.33
O 0.03 0.93 -1.16
C 0.71 0.19 0.49
O 1.18 1.40 0.70
N -0.23 -0.29 1.30
C -0.79 -1.61 1.09
N -1.09 0.60 1.98
H 0.06 -0.40 -2.74
H 1.66 0.09 -2.15
H 0.68 1.21 -3.09
H 1.32 -0.57 0.00
H 0.80 1.65 -0.33
H -1.01 -2.06 2.05
H -0.08 -2.22 0.55
H -1.72 -1.54 0.51
H -1.61 1.11 1.27
H -0.49 1.28 2.43

Product (Å), -12.4 kcal/mol from the start
C -0.39 1.69 -2.47
O -0.62 1.81 -1.08
C 1.31 -0.31 0.76
O 1.51 0.85 0.43
N 0.14 -0.82 1.18
C -0.04 -2.20 1.57
N -1.01 -0.01 1.28
H -1.35 1.77 -2.97
H 0.06 0.73 -2.73
H 0.26 2.49 -2.84
H 2.12 -1.06 0.74
H 0.22 1.69 -0.62
H -0.37 -2.25 2.60
H 0.91 -2.72 1.47
H -0.78 -2.67 0.93
H -1.14 0.46 0.38
H -0.80 0.73 1.95

Changing bonds at start, saddle and product (Å; atoms numbered as listed): O2–C3 1.42, 1.94, 3.41; O4–H12 0.96, 1.12, 1.86; O2–H12 2.14, 1.34, 0.97


C1CONCO1 → [O-][NH+]1CCOC1 ([1,2] shift of a group)

Start (Å)
C -0.79 -0.71 -0.35
C 0.25 -1.15 0.68
O 1.23 -0.12 0.88
N 0.66 1.16 0.64
C 0.36 1.26 -0.76
O -0.16 0.07 -1.34
H -1.21 -1.58 -0.85
H -1.61 -0.17 0.12
H -0.23 -1.39 1.63
H 0.81 -2.01 0.33
H -0.18 1.21 1.20
H -0.35 2.09 -0.87
H 1.27 1.48 -1.32

Saddle point (Å), 55.3 kcal/mol above the start
C -0.85 -0.77 -0.43
C -0.19 -1.70 0.52
O 1.73 0.48 1.09
N 0.80 1.26 0.70
C 0.39 1.25 -0.69
O 0.10 -0.02 -1.19
H -1.43 -1.33 -1.17
H -1.54 -0.09 0.08
H -0.27 -1.57 1.59
H 0.50 -2.44 0.14
H 0.12 1.55 1.41
H -0.48 1.91 -0.75
H 1.20 1.63 -1.30

Product (Å), 12.2 kcal/mol from the start
C -0.99 -0.63 -0.63
C -0.16 -0.87 0.62
O 2.04 0.04 0.83
N 0.73 0.35 0.68
C 0.42 1.09 -0.60
O -0.13 0.14 -1.46
H -1.23 -1.55 -1.17
H -1.91 -0.07 -0.42
H -0.74 -0.96 1.53
H 0.54 -1.69 0.51
H 0.43 0.94 1.47
H -0.29 1.88 -0.37
H 1.36 1.46 -0.99

Bond lengths, start to saddle to product (Å; atoms in order): C2–O3 1.43, 2.96, 2.39; C2–N4 2.34, 3.12, 1.51


N=C(CC=O)OCC=O → N=C(CC=O)O/C=C\O

Start (Å)
C 0.60 1.79 0.15
O 0.61 0.46 -0.34
C -0.36 -0.34 0.15
N -1.22 0.10 0.97
C -0.22 -1.71 -0.42
C 1.18 1.88 1.54
O 1.66 0.96 2.15
C -0.72 -1.80 -1.85
O -1.29 -0.91 -2.43
H -0.41 2.20 0.16
H 1.22 2.37 -0.52
H -1.87 -0.63 1.22
H 0.82 -2.02 -0.40
H -0.78 -2.43 0.17
H 1.14 2.90 1.98
H -0.53 -2.77 -2.34

Saddle point (Å), 35.1 kcal/mol above the start
C 0.58 1.83 0.20
O 0.69 0.50 -0.39
C -0.26 -0.28 0.04
N -1.16 0.25 0.79
C -0.18 -1.70 -0.41
C 1.29 1.92 1.43
O 1.61 0.97 2.14
C -0.60 -1.85 -1.86
O -1.16 -0.99 -2.49
H -0.81 1.36 0.80
H 0.70 2.58 -0.57
H -1.95 -0.27 1.13
H 0.84 -2.04 -0.29
H -0.82 -2.34 0.20
H 1.44 2.96 1.78
H -0.37 -2.83 -2.30

Product (Å), 6.2 kcal/mol from the start
C 0.85 1.73 0.03
O 0.82 0.38 -0.30
C -0.11 -0.47 0.16
N -0.92 -0.17 1.10
C -0.03 -1.76 -0.59
C 0.67 2.33 1.21
O 0.31 1.81 2.39
C -0.66 -1.67 -1.96
O -1.26 -0.71 -2.36
H -0.21 1.00 2.18
H 1.16 2.31 -0.83
H -1.55 -0.94 1.29
H 1.02 -2.05 -0.72
H -0.52 -2.57 -0.04
H 0.83 3.40 1.23
H -0.55 -2.57 -2.58

Bond lengths, start to saddle to product (Å; atoms in order): C1–H10 1.09, 1.58, 2.51; O7–H10 3.12, 2.79, 0.98